Easiest calculated reactions found for CC(=O)/C=C/c1cccs1, by partner (gas phase, electronic energies; relative to separate molecules; from a machine-learned potential, ±4 kJ/mol)

- 2-methoxybutadiene → COC1=CC[C@H](c2cccs2)[C@@H](C(C)=O)C1 (barrier 86 kJ/mol, reaction energy -167 kJ/mol)
- N,N-dimethylvinylamine → CC(=O)[C@H]1C=C2SC=C[C@H]2[C@H](N(C)C)C1 (barrier 105 kJ/mol, reaction energy -60 kJ/mol)
- hydrogen bromide → CC(=O)CC(Br)c1cccs1 (barrier 110 kJ/mol, reaction energy -61 kJ/mol)
- dimethylamine → CC(=O)CC(c1cccs1)N(C)C (barrier 130 kJ/mol, reaction energy -61 kJ/mol)
- ammonia → CC(N)(O)/C=C/c1cccs1 (barrier 153 kJ/mol, reaction energy -14 kJ/mol)